Calculated barriers for different R in [R]C=C with dimethylborane (addition) (electronic energies, gas phase; relative to separate molecules; lowest routes found; from a machine-learned potential, ±0.02 eV)

R = cyanomethyl: C=CCC#N.CBC → CB(C)C(C)CC#N

R,barrier / eV,reaction energy / eV
H,0.06,-1.52
methoxymethyl,0.10,-1.51
ethyl,0.11,-1.39
difluoromethyl,0.13,-1.56
cyclopropyl,0.17,-1.36
vinyl,0.17,-1.29
ethynyl,0.18,-1.44
mercapto,0.19,-1.62
cyanomethyl,0.19,-1.49
cyano,0.20,-1.58
isopropenyl,0.21,-1.27
fluoro,0.31,-1.48